Reactions found by calculation (gas phase, no zero-point energy; relative to separate molecules; ±4 kJ/mol)

C/[CH:1]=[CH:2]/C(=O)F.CC[C:3]1=C([NH2:4])SN1N>>CC[C@@:3]1([C@H:2](C(=O)F)[CH2:1]C)C(=[NH:4])SN1N
broken N4–H5; formed C1–H5, C2–C3
energy change -110 kJ/mol, Ea = 112 kJ/mol

C/C=C/[C:1](F)=[O:2].CC[C:3]1=C([NH2:4])SN1N>>C/C=C/[C@@H:1](F)[O:2][C@:3]1(CC)C(=[NH:4])SN1N
broken N4–H5; formed C1–H5, O2–C3
energy change -14 kJ/mol, Ea = 207 kJ/mol